Calculated barriers (electronic energies, gas phase; relative to separate molecules; closed-shell steps only; from a machine-learned potential)

From [SiH3]OCS
→ C=S.O[SiH3]: Ea = 44 ± 1 kcal/mol
→ C=O.[SiH3]S: Ea = 45 ± 1 kcal/mol
→ C1O[SiH2]S1.[H][H]: Ea = 51 ± 1 kcal/mol
→ O=CS.[SiH4]: Ea = 76 ± 1 kcal/mol
→ [H][H].[SiH3]OC=S: Ea = 86 ± 1 kcal/mol
From NC[SiH2]OC[N+](=O)[O-]
→ C=O.NC[SiH2]ON=O: Ea = 33 ± 1 kcal/mol
→ C=N.ON1CO[SiH2]O1: Ea = 44 ± 2 kcal/mol
→ NC[SiH](O)OCN=O: Ea = 55 ± 2 kcal/mol
→ NC[SiH2]OCON=O: Ea = 56 ± 1 kcal/mol
→ NC[SiH2]O/C=[N+](\[O-])O: Ea = 68 ± 1 kcal/mol
→ NON1CO[SiH2]CO1: Ea = 100 ± 2 kcal/mol
From C/C=C1\NCO1.NC[C@@H]1O[C@H]1N
→ C/C=C1\NCO[C@@H](CN)[C@H](N)O1: Ea = 49 ± 1 kcal/mol
→ C[C@H](NC[C@@H]1O[C@H]1N)[C@@H]1NCO1: Ea = 66 ± 1 kcal/mol
→ C[C@@H](NC[C@@H]1O[C@H]1N)[C@H]1NCO1: Ea = 75 ± 1 kcal/mol
From CO[C@@](O)(F)[C@H](O)NO
→ COC(=O)C(O)NO.F: Ea = 33 ± 1 kcal/mol
→ CO.O=C(F)C(O)NO: Ea = 47 ± 1 kcal/mol
→ CO/C(O)=C(/O)NO.F: Ea = 51 ± 1 kcal/mol
→ COC(O)(F)/C=N/O.O: Ea = 61 ± 1 kcal/mol
→ COC(O)(F)C(=N)O.O: Ea = 65 ± 1 kcal/mol
→ COC(O)(F)/C=N\O.O: Ea = 68 ± 1 kcal/mol
→ CF.O=C(O)C(O)NO: Ea = 78 ± 1 kcal/mol
→ COC(O)(F)NC(O)O: Ea = 82 ± 1 kcal/mol
From CN[C@@H](C)[C@@H](C)C(C)=N
→ C/C=C(\C)N.C/C=N/C: Ea = 40 ± 1 kcal/mol
→ C/C=C(\C)N.C=CNC: Ea = 56 ± 1 kcal/mol
→ C.C/N=C/C(C)C(C)=N: Ea = 85 ± 2 kcal/mol
→ C/C=N\C.CCC(C)=N: Ea = 98 ± 1 kcal/mol
→ C.CN[C@@H](C)[C@@H](C)C#N: Ea = 100 ± 1 kcal/mol
From CC(N)CC(=N)NN
→ C=C(N)NN.CC=N: Ea = 49 ± 1 kcal/mol
→ C/C=C/C(=N)NN.N: Ea = 62 ± 1 kcal/mol
→ C.N=CCC(=N)NN: Ea = 90 ± 2 kcal/mol
→ CC(C)N.N=C=NN: Ea = 100 ± 1 kcal/mol
From C/C=C1\C[C@@H](N)[C@@H](CO)N1
→ C=C(CC)NC(C=N)CO: Ea = 51 ± 1 kcal/mol
→ C/C=C1\C=CC(CO)N1.N: Ea = 67 ± 1 kcal/mol
→ C/C=C1\[CH-][C@@H](N)[C@@H](CO)[NH2+]1: Ea = 82 ± 1 kcal/mol
→ C/C=C(CCN)/N=C\CO: Ea = 111 ± 1 kcal/mol
From CNC1(C)CC1.O=C(Cl)CCF
→ C/[NH+]=C(\C)CCC(=O)CCF.[Cl-]: Ea = 29 ± 1 kcal/mol
From C/[N+]([O-])=C/C(F)F
→ CN(O)C=C(F)F: Ea = 47 ± 1 kcal/mol
→ [CH2-]/[N+](O)=C/C(F)F: Ea = 57 ± 1 kcal/mol
→ C=[N+]([O-])/C=C\F.F: Ea = 72 ± 1 kcal/mol
→ CO/N=C\C(F)F: Ea = 73 ± 1 kcal/mol
→ C[N+]([O-])=C=CF.F: Ea = 81 ± 1 kcal/mol
→ [CH]N(C)OC(F)F: Ea = 86 ± 1 kcal/mol
From CCPCSC(N)OC
→ CCPCS.COC=N: Ea = 41 ± 1 kcal/mol
→ CCPC=S.COCN: Ea = 48 ± 1 kcal/mol
→ CCPCSC=N.CO: Ea = 55 ± 1 kcal/mol
→ C=PCC.COC(N)S: Ea = 62 ± 1 kcal/mol
→ CCPCOC.NC=S: Ea = 71 ± 1 kcal/mol
→ CCP[C@@H](C)S[C@H](N)O: Ea = 97 ± 1 kcal/mol
From C/C=C(NC)\C(C)=C\F
→ CNC1=C(C)[C@@H](F)[C@H]1C: Ea = 37 ± 1 kcal/mol
→ CCC(=N/C)/C(C)=C/F: Ea = 62 ± 1 kcal/mol
From OCO[SiH2]C(F)(F)F
→ C=O.O[SiH2]C(F)(F)F: Ea = 29 ± 1 kcal/mol
→ FC(F)(F)[SiH3].O=CO: Ea = 65 ± 1 kcal/mol